Calculated reactions (gas phase, no zero-point energy; reactants and products apart; closed-shell steps only; machine-learned potential)

reactant: COCC(O)[PH2:3].OCC[S:1][F:2]
product: COCC(O)[PH:3][F:2].OCC[SH:1]
bonds: broken S1–F2, P3–H4; formed S1–H4, F2–P3
barrier: 66.6 ± 0.8 kcal/mol
reaction energy: -34.3 ± 0.8 kcal/mol

reactant: CO[CH2:3]C(O)P.OCC[S:1][F:2]
product: CO[C@@H:3]([C@@H](O)P)[S:1]CCO.[FH:2]
bonds: broken S1–F2, C3–H4; formed S1–C3, F2–H4
barrier: 73.7 ± 0.8 kcal/mol
reaction energy: -22.4 ± 0.8 kcal/mol

reactant: CC1=C(N)C[N:1]([CH2:2][OH:3])C1
product: CC1=C(N)C[NH:1]C1.[CH2:2]=[O:3]
bonds: broken N1–C2, O3–H4; formed N1–H4
barrier: 39.3 ± 0.6 kcal/mol
reaction energy: 19.9 ± 0.6 kcal/mol

reactant: C[C:1]1=[C:2](N)CN(C[OH:3])C1
product: C[C@H:1]1CN2C[C@:2]1(N)[O:3]C2
bonds: broken O3–H4; formed C1–H4, C2–O3
barrier: 47.2 ± 0.6 kcal/mol
reaction energy: -4.5 ± 0.6 kcal/mol

reactant: C[C:1]1=[C:2](N)CN(C[OH:3])C1
product: C[C@@:1]12CN(C[C@H:2]1N)C[O:3]2
bonds: broken O3–H4; formed C1–O3, C2–H4
barrier: 68.8 ± 0.6 kcal/mol
reaction energy: -1.8 ± 0.7 kcal/mol

reactant: C[C:1]1=[C:2](N)[CH2:3]N(CO)C1
product: C[C@@:1]12CN(CO)[C@@H:3]1[C@@H:2]2N
bonds: broken C3–H4; formed C1–C3, C2–H4
barrier: 78.1 ± 2.1 kcal/mol
reaction energy: 36.5 ± 0.6 kcal/mol

reactant: C[C:1]1=C([NH2:2])CN(CO)C1
product: C[CH:1]1CN(CO)CC1=[NH:2]
bonds: broken N2–H3; formed C1–H3
barrier: 78.6 ± 0.6 kcal/mol
reaction energy: -1.8 ± 0.6 kcal/mol

reactant: CC1=[C:1]([NH2:2])[CH2:3]N(CO)C1
product: CC(CN(CO)[CH3:3])=[C:1]=[NH:2]
bonds: broken C1–C3, N2–H4; formed C3–H4
barrier: 106.8 ± 0.7 kcal/mol
reaction energy: 24.3 ± 0.6 kcal/mol

reactant: C1CC(=[S:1])[CH2:2]O1.C=CS[C:3](Br)=[S:4]
product: C=CS[CH:3](Br)[S:4][S:1]C1=[CH:2]OCC1
bonds: broken C2–H5; formed S1–S4, H5–C3
barrier: 19.0 ± 0.9 kcal/mol
reaction energy: -21.1 ± 0.8 kcal/mol

reactant: C1OC[CH2:2]C1=[S:1].C=CS[C:3](Br)=[S:4]
product: C=CS[CH:3](Br)[S:4][S:1]C1=[CH:2]COC1
bonds: broken C2–H5; formed S1–S4, H5–C3
barrier: 21.2 ± 0.8 kcal/mol
reaction energy: -17.2 ± 0.8 kcal/mol

reactant: C1CC(=[S:1])[CH2:2]O1.S=C(Br)S[CH:4]=[CH2:3]
product: S=C(Br)S[CH2:4][CH2:3][S:1]C1=[CH:2]OCC1
bonds: broken C2–H5; formed S1–C3, H5–C4
barrier: 22.0 ± 0.8 kcal/mol
reaction energy: -28.9 ± 0.9 kcal/mol

reactant: C1OC[CH2:2]C1=[S:1].S=C(Br)S[CH:4]=[CH2:3]
product: S=C(Br)S[CH2:4][CH2:3][S:1]C1=[CH:2]COC1
bonds: broken C2–H5; formed S1–C3, H5–C4
barrier: 25.2 ± 0.8 kcal/mol
reaction energy: -23.0 ± 0.8 kcal/mol

reactant: C1OC[CH2:2]C1=[S:1].S=C(Br)S[CH:4]=[CH2:3]
product: S=C(Br)S[CH:4]([S:1]C1=[CH:2]COC1)[CH3:3]
bonds: broken C2–H5; formed S1–C4, H5–C3
barrier: 26.1 ± 0.8 kcal/mol
reaction energy: -20.9 ± 0.8 kcal/mol

reactant: C1C[C:2](=[S:1])CO1.S=[C:5](Br)[S:4]C=[CH2:3]
product: S=[C:5](Br)[C:2]1([S:1][CH2:3]C=[S:4])CCOC1
bonds: broken S4–C5; formed S1–C3, C2–C5
barrier: 46.9 ± 2.2 kcal/mol
reaction energy: -16.7 ± 0.9 kcal/mol

reactant: C[P+:1](CC(=O)OO)([Al-]([Cl])([Cl])[Cl:3])[CH3:2]
product: C[P:1](CC(=O)OO)[Al-]([Cl])([Cl])[Cl+:3][CH3:2]
bonds: broken P1–C2; formed C2–Cl3
barrier: 99.9 ± 0.9 kcal/mol
reaction energy: 60.9 ± 0.8 kcal/mol